[1,5] shift of a group: 6 computed examples (electronic energies, gas phase; closed-shell steps only)

reaction energy, barrier in eV
O=NC1=C2CN2CC1 → C1CC2=NOCC2=N1: -2.74 ± 0.02, 0.85 ± 0.09
CC/C(=C/C(C)=S)OC → CCC(=O)/C=C(/C)SC: -0.68 ± 0.03, 2.11 ± 0.03
C=NC1=C(C)[C@@H](Cl)[C@@H]1F → CC1=CC(F)/C1=N/CCl: +0.16 ± 0.03, 2.27 ± 0.03
C=C(C#N)C#CCS → C=C=C=C(C#N)CS: +0.30 ± 0.02, 2.61 ± 0.02
C=C(CF)/C(CC)=N\CC → C=N/C(CC)=C(\CC)CF: +0.09 ± 0.03, 2.92 ± 0.03
CC1=N[C@@H]2C[C@@H]2CC1=O → CC1=C2CC(C=N1)CO2: +2.10 ± 0.03, 3.49 ± 0.09